Computed activation energies (electronic energies, gas phase; relative to separate molecules; closed-shell steps only; from a machine-learned potential)

reaction, barrier (kcal/mol)
CSC(=O)C=S.O/C=N/[SiH3] >> CSC(=O)CSN([SiH3])C=O  8 ± 1
CSC(=O)C=S.O/C=N/[SiH3] >> CS/C(=C/S)O[SiH2]/N=C/O  20 ± 1
CSC(=O)C=S.O/C=N/[SiH3] >> CS/C(O)=C/S[SiH2]/N=C/O  23 ± 1
CCN1OCC1C#N >> C=O.CC/N=C\C#N  36 ± 2
CCN1OCC1C#N >> C/C=N\OCC=C=N  51 ± 1
CCN1OCC1C#N >> CC/N=C(\C#N)CO  77 ± 1
CC(=O)NC1=CC(C#N)C1 >> C=C(/C=C/C#N)NC(C)=O  34 ± 1
CC(=O)NC1=CC(C#N)C1 >> C/C(O)=N\C1=CC(C#N)C1  46 ± 1
CC(=O)NC1=CC(C#N)C1 >> CC(=O)N=C1CC(C#N)C1  81 ± 1
CC(=O)NC1=CC(C#N)C1 >> C.N#CC1C=C(N=C=O)C1  86 ± 1
CC(=O)NC1=CC(C#N)C1 >> CC(=O)N=C=CC(C)C#N  94 ± 1
S=CO/C=N\C1CN1 >> O=C/N=C/CNC=S  33 ± 1
S=CO/C=N\C1CN1 >> C=S.O=C/N=C1\CN1  47 ± 1
S=CO/C=N\C1CN1 >> NC/C=N/C=O.[C-]#[S+]  51 ± 1
S=CO/C=N\C1CN1 >> S=COC1N=CCN1  55 ± 1
S=CO/C=N\C1CN1 >> C=NC1CN1.O=C=S  56 ± 1
S=CO/C=N\C1CN1 >> C1=NC1.N=COC=S  62 ± 1
O=C1OC1CF >> O=CCF.[C-]#[O+]  28 ± 1
O=C1OC1CF >> C=CF.O=C=O  43 ± 1
O=C1OC1CF >> O=C1OCC1F  62 ± 1
CSC1CCCOC1 >> C=C(CCCO)SC  79 ± 1
CSC1CCCOC1 >> C=CCC(CO)SC  82 ± 1
CSC1CCCOC1 >> CSC(C)CCC=O  91 ± 2